Computed activation energies (gas phase, no zero-point energy; relative to separate molecules; closed-shell steps only; from a machine-learned potential, ±0.6 kcal/mol)

reactant: C/C(C=O)=C/O.C=C(F)N(N)S
product: C=C(F)N(S)NC(O)/C(C)=C\O
barrier: 21.9 kcal/mol

reactant: C/C(C=O)=C/O.C=C(F)N(N)S
product: C/C(=C/O)C(O)/C=C(/F)N(N)S
barrier: 35.6 kcal/mol

reactant: C/C(C=O)=C/O.C=C(F)N(N)S
product: C=C(F)N(N)S[C@H](O)[C@H](C)C=O
barrier: 37.0 kcal/mol

reactant: C/C(C=O)=C/O.C=C(F)N(N)S
product: C=C(C=O)[C@H](O)[C@](C)(F)N(N)S
barrier: 42.1 kcal/mol

reactant: CO[C@](O)(S)[C@@H](C)N
product: CC(N)C(O)=S.CO
barrier: 39.7 kcal/mol

reactant: CO[C@](O)(S)[C@@H](C)N
product: CC(N)C(=O)S.CO
barrier: 45.9 kcal/mol

reactant: N/C(=C\C=C=O)CO
product: N=C(/C=C\C=O)CO
barrier: 36.4 kcal/mol

reactant: N/C(=C\C=C=O)CO
product: NC1(CO)C=CC1=O
barrier: 41.9 kcal/mol

reactant: N/C(=C\C=C=O)CO
product: N=C(CO)C1CC1=O
barrier: 49.3 kcal/mol

reactant: N/C(=C\C=C=O)CO
product: NC1(CC=C=O)CO1
barrier: 52.1 kcal/mol

reactant: N/C(=C\C=C=O)CO
product: C=C(N)/C=C\C(=O)O
barrier: 72.3 kcal/mol

reactant: CC1(O)CCC=C1S
product: CC1(O)CCCC1=S
barrier: 52.1 kcal/mol

reactant: CC1(O)CCC=C1S
product: CC1=C(S)C=CC1.O
barrier: 64.3 kcal/mol

reactant: CC1(O)CCC=C1S
product: C=C1CCC=C1S.O
barrier: 66.4 kcal/mol

reactant: CC1(O)CCC=C1S
product: C.OC1=C(S)C=CC1
barrier: 79.0 kcal/mol

reactant: CC1(O)CCC=C1S
product: CC(=O)CC/C=C/S
barrier: 84.2 kcal/mol

reactant: CC1(O)CCC=C1S
product: C.O=C1CCC=C1S
barrier: 84.4 kcal/mol

reactant: CC1(O)CCC=C1S
product: CC/C=C(/S)C(C)=O
barrier: 84.9 kcal/mol

reactant: C=C[C@H]1C=N[C@@H](CO)CC1
product: C=C[C@@H]1CC[C@@H]2CO[C@H]1N2
barrier: 50.0 kcal/mol

reactant: C=C[C@H]1C=N[C@@H](CO)CC1
product: C=CC1CCC=NC1.C=O
barrier: 53.9 kcal/mol

reactant: C=C[C@H]1C=N[C@@H](CO)CC1
product: C=CC1C=NCCC1.C=O
barrier: 96.7 kcal/mol

reactant: CCOP(F)F.OCC(S)CO
product: C=C.OCC(S)CO.OP(F)F
barrier: 59.1 kcal/mol

reactant: CCOP(F)F.OCC(S)CO
product: CCOCC(S)CO.OP(F)F
barrier: 61.8 kcal/mol

reactant: CCOP(F)F.OCC(S)CO
product: COCC(S)CO.COP(F)F
barrier: 116.1 kcal/mol

reactant: O=CC1(Cl)CN=CN1
product: Cl.O=CC1=NC=NC1
barrier: 27.3 kcal/mol

reactant: O=CC1(Cl)CN=CN1
product: Cl.O=Cc1cnc[nH]1
barrier: 27.5 kcal/mol

reactant: O=CC1(Cl)CN=CN1
product: Cl[C@H]1O[C@@]12CN=CN2
barrier: 34.5 kcal/mol

reactant: O=CC1(Cl)CN=CN1
product: C=NC1NC(Cl)=CO1
barrier: 63.9 kcal/mol

reactant: O=CC1(Cl)CN=CN1
product: C=O.Clc1cnc[nH]1
barrier: 64.3 kcal/mol

reactant: CCC(C)[Cl+]C(C)(C)C
product: CCC(C)[Cl+]CC(C)C
barrier: 24.9 kcal/mol

reactant: CCC(C)[Cl+]C(C)(C)C
product: C.C=C(C)C.CC[CH+]Cl
barrier: 63.5 kcal/mol

reactant: CCC(C)[Cl+]C(C)(C)C
product: CCC(C)C(C)(C)[Cl+]C
barrier: 99.3 kcal/mol